Computed reactions, easiest found (electronic energies, gas phase; relative to the pair in contact; products in contact; closed-shell steps only; from a machine-learned potential)

From C=C=C[Si](C)(C)C.[Br-]
- [CH2-]/C(=C/Br)[Si](C)(C)C: barrier 62.5 ± 2.1 kcal/mol   reaction energy 42.0 ± 0.8 kcal/mol


From C=C=CC(C)=O.C=C[O-]
- C#C/C=C(\C)[O-].C=CO: barrier 1.6 ± 0.4 kcal/mol   reaction energy -3.3 ± 0.4 kcal/mol
- C=C/C=C(/C)[O-].C=C=O: barrier 22.2 ± 0.4 kcal/mol   reaction energy -15.2 ± 0.4 kcal/mol


From C=C=CCOC.[CH2-]C#N
- CC#N.[CH2-]C#CCOC: barrier 10.8 ± 0.6 kcal/mol   reaction energy 1.1 ± 0.6 kcal/mol
- [CH2-]/C(=C\COC)CC#N: barrier 12.8 ± 0.7 kcal/mol   reaction energy -28.4 ± 0.7 kcal/mol
- C=[C-]C(CC#N)COC: barrier 14.9 ± 0.7 kcal/mol   reaction energy -8.7 ± 0.7 kcal/mol
- C=[C-]/C=C/OC.CC#N: barrier 20.2 ± 0.6 kcal/mol   reaction energy 7.6 ± 0.6 kcal/mol


From C=C=CC#N.CC(=O)[O-]
- C#C[CH-]C#N.CC(=O)O: barrier 6.3 ± 0.6 kcal/mol   reaction energy 3.8 ± 0.6 kcal/mol
- C=C=[C-]C#N.CC(=O)O: barrier 7.8 ± 0.7 kcal/mol   reaction energy 5.8 ± 0.6 kcal/mol
- C=C([CH-]C#N)OC(C)=O: barrier 13.4 ± 0.6 kcal/mol   reaction energy -8.5 ± 0.6 kcal/mol
- CC(=O)OC/[C-]=C/C#N: barrier 16.6 ± 0.6 kcal/mol   reaction energy 15.3 ± 0.6 kcal/mol
- CC(=O)OC/[C-]=C\C#N: barrier 26.4 ± 0.6 kcal/mol   reaction energy 17.7 ± 0.6 kcal/mol


From C=C=CC(=C)C.[Cl-]
- C=C(C)[CH-]C(=C)Cl: barrier 22.6 ± 0.5 kcal/mol   reaction energy 16.4 ± 0.5 kcal/mol
- C=C(C)/C=[C-]/CCl: barrier 43.4 ± 0.5 kcal/mol   reaction energy 42.7 ± 0.5 kcal/mol
- C#C[CH2-].C=C(C)Cl: barrier 74.4 ± 0.5 kcal/mol   reaction energy 63.3 ± 0.5 kcal/mol
- C#CC.C=C=C.[Cl-]: barrier 101.9 ± 0.5 kcal/mol   reaction energy 34.2 ± 0.5 kcal/mol


From C=C=CC(C)C.[OH-]
- O.[CH2-]C#CC(C)C: barrier 1.4 ± 0.3 kcal/mol   reaction energy -4.5 ± 0.3 kcal/mol
- C=[C-]C=C(C)C.O: barrier 9.3 ± 0.3 kcal/mol   reaction energy 0.6 ± 0.3 kcal/mol


From C=C=CCCl.C=[O+]C
- [CH2+]/C(=C\CCl)COC: barrier 5.8 ± 0.6 kcal/mol   reaction energy -13.6 ± 0.6 kcal/mol
- C#CC(CCl)C[OH+]C: barrier 8.1 ± 0.6 kcal/mol   reaction energy -12.4 ± 0.6 kcal/mol


From C=C=CBr.C[S-]
- [CH2-]/C(=C/Br)SC: barrier 7.5 ± 0.5 kcal/mol   reaction energy -9.2 ± 0.4 kcal/mol
- [CH2-]/C(=C\Br)SC: barrier 7.6 ± 0.4 kcal/mol   reaction energy -10.9 ± 0.4 kcal/mol
- C=C=CSC.[Br-]: barrier 13.8 ± 0.5 kcal/mol   reaction energy -42.6 ± 0.5 kcal/mol